Computed reactions and their energies (gas phase, no zero-point energy; closed-shell steps only; ±0.7 kcal/mol)

C[C@@]12P[C@]1(O)N[C@@]2(N)ON
- CC1(C(N)(N)ON)PC1=O: reaction energy -7.0 kcal/mol
- CC1(C(N)(N)ON)P=C1O: reaction energy 1.5 kcal/mol